Isomers, calculated energies in kJ/mol (gas phase, electronic energies; best shapes found; machine-learned potential)

O=C1CSCC1(O)COC(F)(F)F  0
CSCC(=O)C(=O)COC(F)(F)F  53 ± 4
CSCC(=O)/C(O)=C\OC(F)(F)F  67 ± 4
C[S+]1[CH-]C1(O)C(=O)COC(F)(F)F  293 ± 4

NCC(=O)C(=O)CC(F)F  0
NCC(=O)/C(O)=C/C(F)F  10 ± 3
O=C1CNC1(O)CC(F)F  47 ± 3

CCCC(=O)C(=O)C[N+](=O)[O-]  0
CCCC(=O)C(=O)CON=O  9 ± 3
CCCC(=O)C(=O)/C=[N+](/[O-])O  14 ± 3
CCCC(=O)C(=O)/C=[N+](\[O-])O  45 ± 3
C=[N+]([O-])OC(=O)C(=O)CCC  53 ± 3
CC/C=C1/O[N+]([O-])(O)CC1=O  189 ± 3
CC/C=C(\[O-])C(=O)C[N+](=O)O  211 ± 9

C/C=C(Cl)/C=C\C(=N)F  0
CC[C@@]1(Cl)[C@@H](F)[C@@H]1C#N  14 ± 3
C/C=C(\Cl)C(F)C=C=N  68 ± 3

CO[C@H]1[SiH2]OC[C@H](C)P1C  0
CO[C@@H]([SiH3])P(C)[C@@H](C)C=O  164 ± 3
COC([SiH3])P(C)/C(C)=C\O  179 ± 3

C[C@@H]1[C@H]2C[C@]1(Cl)OC2=O  0
C/C=C\[C-]1OCC(Cl)=[O+]1  265 ± 9
C[C@@H]1C=C2OC[C@]1(Cl)O2  305 ± 3

C=CCCC(=O)C(=O)CC(C)=O  0
CC1=CC(=O)C(O)(CC2CC2)O1  13 ± 2
CC(=O)CC(=O)C(=O)CC1CC1  24 ± 2
C/C(O)=C\C(=O)C(=O)CC1CC1  52 ± 2
C=C(O)CC(=O)C(=O)CC1CC1  74 ± 2

C/N=C(\O)N(O)C(C)=C=C=S  0
C=C(C#C[S-])/[N+](O)=C(/O)NC  70 ± 3
CC1=C=C([S-])N(C)C(O)=[N+]1O  77 ± 3
C/N=C(\O)[NH+]([O-])C(C)=C=C=S  152 ± 3

N=C[C@@H]1C[Si@@H]1O  0
N=C[C@@H]1C[Si@H]1O  16 ± 2
N/C=C1/C[SiH]1O  47 ± 2

CC1=NCON1  0
C=C1NCON1  59 ± 2
CC1=NC[OH+][N-]1  152 ± 2